Easiest reactions found, calculated (gas phase, no zero-point energy; reactants and products apart; closed-shell steps only; from a machine-learned potential)

C=CC(=C)C.NCBr

| product | reaction energy (kcal/mol) | barrier (kcal/mol) | kind |
|---|---|---|---|
| C/C(=C\CBr)CCN | -16.1 ± 0.6 | 33.2 ± 0.6 |  |
| C=C(C)C(C)NCBr | -18.5 ± 0.6 | 61.8 ± 0.6 | addition |

C=CC(=C)C.CC(=O)CCBr

| product | reaction energy (kcal/mol) | barrier (kcal/mol) | kind |
|---|---|---|---|
| C=C=C(C)CC(C)(O)CCBr | +3.0 ± 0.8 | 44.8 ± 0.8 | addition |
| C=CC(=C)COC(C)CCBr | +1.2 ± 0.8 | 49.7 ± 0.8 | addition |
| C=C(C)CCC(Br)CC(C)=O | -22.6 ± 0.8 | 83.1 ± 0.8 | addition |
| C=CC(C)(C)C(Br)CC(C)=O | -20.1 ± 0.8 | 87.8 ± 0.8 | addition |

C=CC(=C)C.CSCBr

| product | reaction energy (kcal/mol) | barrier (kcal/mol) | kind |
|---|---|---|---|
| C=C(C)C(C)[S+]([CH2-])CBr | +32.0 ± 0.6 | 45.0 ± 0.6 | addition |
| CC(C)=CCCSCBr | -22.0 ± 0.6 | 55.5 ± 2.1 | addition |
| C=C[C@@H](C)C[C@H](Br)SC | -20.1 ± 0.6 | 82.1 ± 0.7 | addition |

CS.FC(F)CBr

| product | reaction energy (kcal/mol) | barrier (kcal/mol) | kind |
|---|---|---|---|
| CSC(F)CBr.F | -4.2 ± 0.5 | 68.1 ± 0.5 |  |
| F.FC(CS)CBr | -5.7 ± 0.5 | 90.2 ± 0.5 |  |

CS.OB(O)CBr

| product | reaction energy (kcal/mol) | barrier (kcal/mol) | kind |
|---|---|---|---|
| Br.CSCB(O)O | -3.5 ± 0.5 | 56.1 ± 0.5 |  |

BrCC1CCC1.CS

| product | reaction energy (kcal/mol) | barrier (kcal/mol) | kind |
|---|---|---|---|
| Br.CSCC1CCC1 | -1.6 ± 0.6 | 52.8 ± 0.6 |  |

CS.NCCBr

| product | reaction energy (kcal/mol) | barrier (kcal/mol) | kind |
|---|---|---|---|
| Br.CSCCN | -2.1 ± 0.4 | 57.5 ± 0.4 |  |
| CS.N=CCBr.[H][H] | +31.9 ± 0.4 | 63.4 ± 0.5 | loss of hydrogen |

CS.O=C(O)CCBr

| product | reaction energy (kcal/mol) | barrier (kcal/mol) | kind |
|---|---|---|---|
| CSC(O)(O)CCBr | +2.7 ± 0.6 | 40.7 ± 0.6 | addition |
| CSC(=O)CCBr.O | +1.4 ± 0.6 | 46.9 ± 0.6 |  |
| OC(O)(CS)CCBr | -1.9 ± 0.6 | 82.0 ± 0.6 | addition |

C=CCBr.CS

| product | reaction energy (kcal/mol) | barrier (kcal/mol) | kind |
|---|---|---|---|
| CSC(C)CBr | -25.8 ± 0.4 | 42.8 ± 0.4 | addition |
| Br.C=CCSC | -3.5 ± 0.4 | 45.4 ± 0.4 |  |
| CSCCCBr | -24.4 ± 0.4 | 47.1 ± 0.5 | addition |

CS.ClCBr

| product | reaction energy (kcal/mol) | barrier (kcal/mol) | kind |
|---|---|---|---|
| Br.CSCCl | -6.7 ± 0.4 | 40.9 ± 0.4 |  |
| CSCBr.Cl | -9.4 ± 0.4 | 45.7 ± 0.3 |  |
| CCl.SCBr | -2.1 ± 0.3 | 73.3 ± 2.0 |  |

CO.COC(=O)CBr

| product | reaction energy (kcal/mol) | barrier (kcal/mol) | kind |
|---|---|---|---|
| COC(O)(CBr)OC | -2.6 ± 0.6 | 39.3 ± 0.6 | addition |
| CBr.COC(=O)OC | -9.2 ± 0.6 | 73.6 ± 0.6 |  |
| CO.O=C(CO)CBr | +8.9 ± 0.6 | 74.1 ± 0.6 |  |
| COC(O)(CO)CBr | -3.8 ± 0.6 | 81.7 ± 0.6 | addition |

CO.OB(O)CBr

| product | reaction energy (kcal/mol) | barrier (kcal/mol) | kind |
|---|---|---|---|
| COB(O)CBr.O | -1.6 ± 0.5 | 24.3 ± 0.5 |  |
| CBr.COB(O)O | -27.2 ± 0.5 | 42.7 ± 0.5 |  |